Easiest reactions found, calculated (gas phase, no zero-point energy; reactants and products apart; from a machine-learned potential, ±0.6 kcal/mol)

C/C=C1\COP1.N#CC#CCl
* C=CC1(/C(C#N)=C/Cl)COP1, barrier 33 kcal/mol   energy change -43 kcal/mol  (addition)
* C/C=C1\CC(C#N)=C(Cl)OP1, barrier 45 kcal/mol   energy change -73 kcal/mol
* C=CC1(/N=C/C#CCl)COP1, barrier 46 kcal/mol   energy change 0 kcal/mol  (addition)
CN(C)C(F)/C=C\O
* CN(C)/C=C\C=O.F, barrier 10 kcal/mol   energy change 7 kcal/mol  (loss of hydrogen fluoride)
* CN(C)C(F)CC=O, barrier 70 kcal/mol   energy change -4 kcal/mol  ([1,3] hydrogen shift)
* C#CC(F)N(C)C.O, barrier 114 kcal/mol   energy change 37 kcal/mol  (loss of water)
O[C@@H]1C[C@]12C[SiH2]S2
* C=C1CC1O.[SiH2]=S, barrier 43 kcal/mol   energy change 42 kcal/mol  (retro-[2+2] cycloaddition)
* OC1C[SiH2]CC1=S, barrier 53 kcal/mol   energy change -12 kcal/mol
* CC(O)C1=[S+][SiH-]C1, barrier 55 kcal/mol   energy change 13 kcal/mol
* CC1(C=O)C[SiH2]S1, barrier 70 kcal/mol   energy change -22 kcal/mol
* OC1=C(C[SiH2]S)C1, barrier 92 kcal/mol   energy change 22 kcal/mol
CNOC#CS.FC1=NCSC1
* CN(OC#CS)C1(F)CSCN1, barrier 38 kcal/mol   energy change -15 kcal/mol  (addition)
COP1SCOCC1=N
* CO/P=C(\N)COC=S, barrier 49 kcal/mol   energy change 14 kcal/mol
* COP1SCOC=C1N, barrier 67 kcal/mol   energy change 0 kcal/mol  ([1,3] hydrogen shift)
C=C[C@@H]1CCB[C@]1(F)C=C
* F/C1=C\CC/C=C/CCB1, barrier 41 kcal/mol   energy change 1 kcal/mol  ([3,3] sigmatropic shift)
* C=C=CCCB/C(F)=C/C, barrier 64 kcal/mol   energy change 17 kcal/mol